Cl[SiH2]c1ccncc1 with 14 partners: lowest computed barriers found (gas phase, no zero-point energy; reactants and products apart; closed-shell steps only; machine-learned potential, ±4 kJ/mol)

| partner | products | barrier (kJ/mol) | reaction energy (kJ/mol) |
|---|---|---|---|
| nitrone | CN1C[C@@H]2C=NC=C[C@]2([SiH2]Cl)O1 | 78 | 14 |
| cyclopentadiene | Cl[Si@@H](c1ccncc1)[C@H]1C=CCC1 | 98 | -122 |
| phenol | Cl[SiH2]C1=CC(Oc2ccccc2)NC=C1 | 120 | 38 |
| ethanol | CCO[SiH](Cl)c1ccncc1.[H][H] | 124 | -101 |
| dimethylborane | CB(C)C1C=NCC=C1[SiH2]Cl | 133 | -17 |
| hydrogen bromide | Cl[SiH](Br)c1ccncc1.[H][H] | 135 | -81 |
| 2-methoxybutadiene | CO/C(C)=C/C[SiH](Cl)c1ccncc1 | 139 | -130 |
| hydrogen fluoride | F[SiH](Cl)c1ccncc1.[H][H] | 140 | -127 |
| furan | Cl[Si@@H](c1ccncc1)[C@H]1C=CCO1 | 142 | -40 |
| formic acid | OCO[SiH](Cl)c1ccncc1 | 143 | -132 |
| pyrrole | Cl[Si@@H](c1ccncc1)[C@@H]1C=CCN1 | 148 | -9 |
| pyridine | Cl[Si@@H](c1ccncc1)[C@@H]1C=CCN=C1 | 169 | -9 |
| silane | [SiH3]C1C=NCC=C1[SiH2]Cl | 170 | -2 |
| hydrazine | NN[SiH](Cl)c1ccncc1.[H][H] | 170 | -52 |